Calculated reaction path (electronic energies, gas phase; machine-learned potential, ±0.6 kcal/mol)

CC(=N)[C@H]1O[C@@H](N)O1 → CC(=N)C=O.NC=O (retro-[2+2] cycloaddition)

Start (Å)
C 0.03 1.38 -1.11
C -0.45 1.42 0.31
N -0.92 2.42 0.93
C -0.35 0.14 1.09
O -0.96 -0.98 0.45
C 0.30 -1.67 0.62
N 0.90 -2.23 -0.51
O 0.94 -0.47 1.05
H -0.02 2.37 -1.56
H 1.05 1.02 -1.15
H -0.59 0.70 -1.69
H -0.94 3.25 0.33
H -0.72 0.29 2.11
H 0.24 -2.42 1.41
H 0.80 -1.65 -1.33
H 0.60 -3.17 -0.69

Saddle point (Å), 22.1 kcal/mol above the start
C -0.33 1.59 -1.22
C -0.55 1.46 0.26
N -0.76 2.40 1.09
C -0.56 0.06 0.81
O -1.14 -0.88 0.11
C 0.60 -1.70 0.65
N 1.21 -2.50 -0.20
O 0.98 -0.45 0.72
H -0.42 2.63 -1.53
H 0.65 1.21 -1.48
H -1.06 0.98 -1.74
H -0.76 3.30 0.61
H -0.72 0.08 1.90
H 0.07 -2.18 1.46
H 1.69 -2.09 -0.98
H 1.02 -3.48 -0.21

Product (Å), -18.4 kcal/mol from the start
C -0.96 1.47 -1.09
C -0.99 1.47 0.40
N -0.81 2.46 1.19
C -1.27 0.17 1.09
O -1.70 -0.80 0.52
C 1.21 -1.62 0.10
N 2.22 -2.47 -0.21
O 1.38 -0.45 0.37
H -0.93 2.49 -1.48
H -0.08 0.93 -1.43
H -1.83 0.95 -1.49
H -0.66 3.32 0.66
H -1.08 0.19 2.17
H 0.22 -2.09 0.07
H 3.17 -2.14 -0.19
H 2.03 -3.44 -0.41

Bond lengths, start to saddle to product (Å; atoms in order): C4-O8 1.43, 1.63, 2.81; O5-C6 1.45, 1.99, 3.06


C[CH+]C1CO1 → CC1C=[O+]C1 ([1,2] shift of a group)

Start (Å)
C 0.47 -0.20 -0.72
C 1.04 1.08 -0.32
C -0.82 -0.63 -0.45
C -0.98 -0.64 1.13
O -1.67 0.21 0.30
H 1.10 -0.88 -1.29
H 2.03 0.95 0.11
H 0.39 1.67 0.32
H 1.21 1.63 -1.26
H -1.27 -1.48 -0.95
H -1.46 -1.56 1.44
H -0.21 -0.20 1.76

Saddle point (Å), 6.4 kcal/mol above the start
C 0.33 -0.28 -0.51
C 1.01 1.03 -0.24
C -1.05 -0.46 -0.67
C -0.66 -0.58 0.98
O -1.74 0.11 0.32
H 0.93 -1.08 -0.92
H 1.84 0.89 0.45
H 0.31 1.77 0.15
H 1.41 1.38 -1.19
H -1.53 -1.25 -1.26
H -0.88 -1.60 1.26
H -0.13 0.04 1.70

Product (Å), -23.9 kcal/mol from the start
C 0.23 -0.37 -0.21
C 1.07 0.89 -0.39
C -1.16 -0.32 -0.72
C -0.50 -0.58 1.14
O -1.80 -0.49 0.35
H 0.75 -1.26 -0.56
H 1.96 0.81 0.21
H 0.52 1.78 -0.09
H 1.37 0.99 -1.43
H -1.67 -0.18 -1.67
H -0.46 -1.55 1.61
H -0.48 0.24 1.85

Changing bonds at start, saddle and product (Å; atoms numbered as listed): C3-C4 1.59, 1.71, 1.99; C1-C4 2.39, 1.81, 1.55


C[C@@H](F)O[C@@](C)(O)CN(C)N → C=COC(C)(O)CN(C)N.F (loss of hydrogen fluoride)

Start (Å)
C 3.35 1.78 -0.01
C 2.27 0.76 -0.20
F 2.50 -0.29 0.71
O 1.06 1.35 0.07
C -0.14 0.71 -0.39
C -1.19 1.80 -0.38
O 0.07 0.24 -1.69
C -0.48 -0.43 0.57
N -1.70 -1.14 0.19
C -2.19 -1.95 1.29
N -1.39 -1.95 -0.95
H 4.33 1.31 -0.14
H 3.24 2.57 -0.75
H 3.28 2.20 0.98
H 2.26 0.29 -1.18
H -1.24 2.26 0.60
H -2.15 1.37 -0.63
H -0.92 2.55 -1.12
H -0.35 -0.63 -1.75
H -0.64 0.01 1.55
H 0.37 -1.12 0.64
H -2.44 -1.31 2.13
H -3.09 -2.48 0.97
H -1.45 -2.70 1.61
H -0.92 -2.81 -0.64
H -2.26 -2.22 -1.38

Saddle point (Å), 46.8 kcal/mol above the start
C 3.33 1.25 0.10
C 2.10 1.02 -0.57
F 2.24 -0.98 0.65
O 1.01 1.51 -0.14
C -0.30 0.87 -0.59
C -1.24 2.03 -0.74
O -0.10 0.23 -1.78
C -0.61 -0.07 0.57
N -1.63 -1.05 0.19
C -2.15 -1.71 1.38
N -0.96 -2.00 -0.66
H 4.20 1.18 -0.53
H 3.32 2.05 0.83
H 3.13 0.17 0.60
H 2.04 0.34 -1.41
H -1.22 2.65 0.15
H -2.24 1.63 -0.89
H -0.96 2.62 -1.61
H -0.23 -0.73 -1.62
H -0.99 0.52 1.40
H 0.33 -0.56 0.88
H -2.64 -0.98 2.01
H -2.89 -2.45 1.08
H -1.36 -2.21 1.96
H -0.32 -2.58 -0.12
H -1.68 -2.59 -1.07

Product (Å), 14.9 kcal/mol from the start
C 3.22 1.54 0.20
C 2.14 1.10 -0.46
F 2.58 -0.79 1.99
O 0.93 1.67 -0.30
C -0.22 0.91 -0.71
C -1.34 1.91 -0.80
O 0.03 0.33 -1.95
C -0.45 -0.15 0.38
N -1.57 -1.03 0.08
C -1.99 -1.76 1.26
N -1.15 -1.93 -0.96
H 4.18 1.12 -0.03
H 3.15 2.37 0.88
H 2.74 -0.07 1.42
H 2.18 0.29 -1.18
H -1.44 2.47 0.13
H -2.27 1.39 -1.01
H -1.12 2.60 -1.61
H -0.28 -0.59 -1.90
H -0.68 0.38 1.31
H 0.47 -0.72 0.54
H -2.33 -1.06 2.02
H -2.82 -2.42 1.00
H -1.17 -2.37 1.68
H -0.61 -2.69 -0.55
H -1.98 -2.33 -1.37

Changing bonds at start, saddle and product (Å; atoms numbered as listed): C1-H14 1.09, 1.21, 2.08; C2-F3 1.40, 2.34, 3.13; F3-H14 2.62, 1.46, 0.93